Lowest calculated barriers found (gas phase, no zero-point energy; relative to separate molecules; products apart, ions in contact)

Reactant: FC1=NCN=N1.ON=C1CCC1
Product: Fc1ncn[n-]1.O[NH+]=C1CCC1
Reaction energy: -8 ± 1 kcal/mol
Barrier: 8 ± 1 kcal/mol

Reactant: FC1=NCN=N1.ON=C1CCC1
Product: O=NC1(C2(F)N=NCN2)CCC1
Reaction energy: -4 ± 1 kcal/mol
Barrier: 36 ± 1 kcal/mol

Reactant: C1C[C@@H]2O[C@@H]2N1.CBOC
Product: COB(C)OC1CCCN1
Reaction energy: -72 ± 1 kcal/mol
Barrier: 36 ± 1 kcal/mol

Reactant: C1C[C@@H]2O[C@@H]2N1.CBOC
Product: COBCOC1CCNC1
Reaction energy: -12 ± 1 kcal/mol
Barrier: 41 ± 1 kcal/mol

Reactant: C1C[C@@H]2O[C@@H]2N1.CBOC
Product: COBO[C@@H]1NCC[C@@H]1C
Reaction energy: -63 ± 1 kcal/mol
Barrier: 43 ± 1 kcal/mol

Reactant: C/C=C1/CN=C(N)CO1
Product: C/C=C1/CNC(=N)CO1
Reaction energy: 3 ± 1 kcal/mol
Barrier: 48 ± 1 kcal/mol

Reactant: C/C=C1/CN=C(N)CO1
Product: CCC1=[O+][CH-]C(N)=NC1
Reaction energy: 31 ± 1 kcal/mol
Barrier: 78 ± 2 kcal/mol

Reactant: C/C=C1/CN=C(N)CO1
Product: CCC12CN1C(=N)CO2
Reaction energy: 17 ± 1 kcal/mol
Barrier: 79 ± 1 kcal/mol

Reactant: C/C=C1/CN=C(N)CO1
Product: C=C[C@@]12CN1[C@H](N)CO2
Reaction energy: 27 ± 1 kcal/mol
Barrier: 85 ± 1 kcal/mol

Reactant: C/C=C1/CN=C(N)CO1
Product: C/C=C(/CN=C=N)OC
Reaction energy: 21 ± 1 kcal/mol
Barrier: 99 ± 1 kcal/mol

Reactant: C/N=C(/N)C=O.OC=C=C(Cl)Cl
Product: CNC(N)(C=O)C(C=O)=C(Cl)Cl
Reaction energy: -32 ± 1 kcal/mol
Barrier: -2 ± 1 kcal/mol

Reactant: C/N=C(/N)C=O.OC=C=C(Cl)Cl
Product: CNC(N)(C=O)C(Cl)(Cl)C#CO
Reaction energy: -2 ± 1 kcal/mol
Barrier: 26 ± 1 kcal/mol

Reactant: FC(NP)C1=C2N=S21
Product: N#CC(=S)C(F)NP
Reaction energy: -86 ± 1 kcal/mol
Barrier: 2 ± 1 kcal/mol

Reactant: CC=C=C1OCO1
Product: C=O.CC=C=C=O
Reaction energy: -3 ± 1 kcal/mol
Barrier: 43 ± 1 kcal/mol

Reactant: CC=C=C1OCO1
Product: C/C=C/[C@]12O[C@@H]1O2
Reaction energy: 17 ± 1 kcal/mol
Barrier: 69 ± 1 kcal/mol